[1,5] hydrogen shift: 6 computed examples (gas phase, electronic energies; closed-shell steps only; ±0.6 kcal/mol)

barrier in kcal/mol
- C/C(C#CCN)=C(/C)NCN → C=C(NCN)C(C)=C=CCN: 52.4
- C=C(C)/C(C(=C)Br)=C(\N)[SiH2]C → C=C(Br)C(C(=N)[SiH2]C)=C(C)C: 30.3
- O=C1[SiH2]COC2=C1[SiH2]2 → OC1=C2[SiH]=C2OC[SiH2]1: 57.9
- C=NCC#CC(C)=O → C=NC=C=C=C(C)O: 59.4
- CC/N=C\C(=N)N → C/C=N/C=C(N)N: 43.7
- C=C=C(N)C(=O)ON → C#C/C(N)=C(\O)ON: 58.2